Calculated reactions, lowest barriers found (gas phase, electronic energies; reactants and products apart; closed-shell steps only)

C=C1NC(F)=CS1
→ Cc1nc(F)cs1: barrier 2.34 ± 0.02 eV, energy change -1.13 ± 0.02 eV  ([1,3] hydrogen shift)
→ FC1=CSCC=N1: barrier 2.94 ± 0.02 eV, energy change -0.19 ± 0.02 eV
→ C=C=N/C(F)=C\S: barrier 3.03 ± 0.02 eV, energy change 0.97 ± 0.02 eV
→ C=C1N=C=CS1.F: barrier 3.75 ± 0.02 eV, energy change 2.47 ± 0.09 eV  (loss of hydrogen fluoride)
→ C=C=[N+]=C=C[S-].F: barrier 4.53 ± 0.02 eV, energy change 3.01 ± 0.02 eV  (loss of hydrogen fluoride)


C[C@H]1CCC(=O)[C@H]1S
→ C[C@H]1CC[C@@]2(O)S[C@@H]12: barrier 1.61 ± 0.02 eV, energy change 0.30 ± 0.02 eV
→ CC1CCC(O)=C1S: barrier 1.99 ± 0.02 eV, energy change 0.25 ± 0.02 eV  ([1,3] hydrogen shift)
→ CC[C@H](C)[C@@H]1SC1=O: barrier 2.83 ± 0.02 eV, energy change 0.77 ± 0.02 eV
→ CC(C=S)CCC=O: barrier 3.16 ± 0.09 eV, energy change 0.93 ± 0.02 eV
→ CCCCC(=O)C=S: barrier 3.58 ± 0.02 eV, energy change 0.86 ± 0.02 eV
→ C[C@H]1C[C@H](C=O)[C@H]1S: barrier 3.72 ± 0.09 eV, energy change 1.12 ± 0.02 eV
→ C=C(C)C(S)C(=C)O: barrier 4.03 ± 0.09 eV, energy change 1.24 ± 0.02 eV


C[C@H]1S[C@]1(F)S
→ CC(S)C(F)=S: barrier 1.38 ± 0.02 eV, energy change -0.31 ± 0.02 eV
→ CC1SC1=S.F: barrier 2.00 ± 0.02 eV, energy change 0.29 ± 0.02 eV  (loss of hydrogen fluoride)
→ C/C=[S+]\[C-](F)S: barrier 2.29 ± 0.02 eV, energy change 1.75 ± 0.02 eV  (ring opening)
→ C=CC(F)(S)S: barrier 2.51 ± 0.02 eV, energy change 0.16 ± 0.02 eV
→ CC(F)C(=S)S: barrier 2.59 ± 0.02 eV, energy change -0.41 ± 0.02 eV
→ CCSC(F)=S: barrier 3.02 ± 0.02 eV, energy change -0.46 ± 0.02 eV
→ C/C(S)=C(\F)S: barrier 3.08 ± 0.02 eV, energy change 0.02 ± 0.02 eV


C1NCOCO1.CC(=N)C1CC1
→ C1CC1.CC(=N)N1COCOC1: barrier 3.51 ± 0.04 eV, energy change 0.14 ± 0.04 eV


Cc1nsc(O)n1
→ Cc1nsc(=O)[nH]1: barrier 1.86 ± 0.02 eV, energy change -0.32 ± 0.02 eV  ([1,3] hydrogen shift)
→ C/C(N=C=O)=N/S: barrier 3.12 ± 0.02 eV, energy change 0.76 ± 0.02 eV
→ CN=C=NC(O)=S: barrier 3.52 ± 0.02 eV, energy change 1.26 ± 0.02 eV
→ C=C1N=C(O)SN1: barrier 3.52 ± 0.02 eV, energy change 1.24 ± 0.02 eV  ([1,3] hydrogen shift)


CC=C=C(F)/C(N)=C\O
→ C/C=C\C(F)=C(\N)C=O: barrier 0.66 ± 0.03 eV, energy change -1.31 ± 0.03 eV  ([1,5] hydrogen shift)


C/C(CN)=C(\Cl)CO
→ C=C(Cl)/C(C)=C/N.O: barrier 2.99 ± 0.03 eV, energy change 0.15 ± 0.02 eV  (loss of water)
→ C=C(Cl)/C(C)=C\N.O: barrier 3.01 ± 0.02 eV, energy change 0.22 ± 0.02 eV  (loss of water)


C[C@]1(CN)CO[C@@H](N)SC1=S
→ C[C@]1(CN)CO[C@H]2[NH2+][C@]1([S-])S2: barrier 1.50 ± 0.03 eV, energy change 0.89 ± 0.03 eV  (ring closure (ring of 4))
→ C=N.CC1=C(S)SC(N)OC1: barrier 1.64 ± 0.03 eV, energy change 1.15 ± 0.03 eV
→ CC(C=S)(CN)COC(N)=S: barrier 2.17 ± 0.03 eV, energy change -0.05 ± 0.03 eV
→ CC(CN)(CO)C(=S)SC=N: barrier 2.54 ± 0.03 eV, energy change 0.51 ± 0.03 eV
→ CC(CN)(CN)C(=S)SC=O: barrier 3.05 ± 0.03 eV, energy change 0.21 ± 0.03 eV